[1,3] hydrogen shift, calculated (gas phase, no zero-point energy; closed-shell steps only; machine-learned potential, ±3 kJ/mol)

barrier, reaction energy in kJ/mol
- CC=C=C=C(O)C([SiH3])Br → CC=C=CC(=O)C([SiH3])Br: 195, -81
- C1CN2CNCCC2=N1 → C1=C2NCCN2CNC1: 316, +49
- C=C1CC=CCN1 → CC1=NCC=CC1: 242, -34
- C/C(O)=N\C(CO)CS → CC(=O)NC(CO)CS: 165, -51
- CCC(OC)/C(C)=C/N → CC[C@@H](OC)[C@H](C)C=N: 298, +9
- C[Si]1(ON)CCCC1=O → C[Si]1(ON)CCC=C1O: 294, +7
- O=CC/C=C/C=S → O=CCC=C=CS: 275, +75
- NC1=CC(Cl)N1 → [NH-]C1=CC(Cl)[NH2+]1: 262, +107
- C=C(N)C(C)C → CC(C)=C(C)N: 320, -2
- C=C(N)C(C)OCN → CC(=N)C(C)OCN: 291, -7